Lowest calculated barriers found (gas phase, no zero-point energy; products apart; machine-learned potential)

C=C/C(=C(\F)Cl)C(N)[SiH3]

| product | barrier (kJ/mol) | reaction energy (kJ/mol) |
|---|---|---|
| N[C@@H]([SiH3])C1=CC[C@]1(F)Cl | 186 ± 3 | 1 ± 3 |
| C=C[C@@]1([C@H](F)Cl)[SiH2][C@@H]1N | 228 ± 3 | 20 ± 3 |


CCC[C@@]1(C)C[C@]1(N)O

| product | barrier (kJ/mol) | reaction energy (kJ/mol) |
|---|---|---|
| CCCC1(C)CC1=O.N | 183 ± 3 | 86 ± 3 |
| CCCC(C)(C)C(N)=O | 190 ± 3 | -147 ± 3 |
| CCCC(C)CC(N)=O | 212 ± 3 | -144 ± 3 |
| CCCC1(C)CC1=N.O | 269 ± 3 | 96 ± 3 |
| CCCC1(C)C=C1N.O | 316 ± 3 | 151 ± 3 |
| CCC[C@@]1(C)[CH-][C@]1([NH3+])O | 328 ± 3 | 299 ± 3 |


FC1=C(S)CCPC(S)O1

| product | barrier (kJ/mol) | reaction energy (kJ/mol) |
|---|---|---|
| O=C(F)C(S)CCPC=S | 113 ± 3 | -73 ± 3 |
| O=C(F)[C@@]1(S)CCP[C@H]1S | 143 ± 9 | -138 ± 3 |
| O/C(F)=C(/S)CCPC=S | 196 ± 3 | 22 ± 3 |
| FC1=C(S)CCP=CO1.S | 277 ± 3 | 83 ± 3 |